Lowest calculated barriers found (gas phase, no zero-point energy; relative to separate molecules; ±4 kJ/mol)

reaction, barrier, reaction energy (kJ/mol)
C/C(N)=C(\S)Br.NCC1C=NC1>>C=C(N)[C@@](S)(Br)[C@@H]1NC[C@H]1CN  125  -76
C/C(N)=C(\S)Br.NCC1C=NC1>>C[C@@H](N)[C@](S)(Br)N1C=C(CN)C1  204  -40